Loss of hydrogen fluoride: 6 computed examples (gas phase, electronic energies; closed-shell steps only; ±0.6 kcal/mol)

(barrier; kcal/mol)
NC(S)CCF → C=CC(N)S.F: 64.1
C=C1COC(N)(F)/C1=C\SC → C=C1COC(=N)/C1=C\SC.F: 32.3
C=C(F)C(C)(Cl)OCO → C#CC(C)(Cl)OCO.F: 77.0
CC(F)/C(Cl)=C\S → C/C=C(/Cl)C=S.F: 37.9
C[C@H]1CC[C@@H](CF)O1 → C1C[C@@H]2CC[C@H]1O2.F: 89.6
CC[C@]1(F)C(=O)CC[C@H]1C → C/C=C1\C(=O)CCC1C.F: 57.1